Calculated reactions, lowest barriers found (electronic energies, gas phase; reactants and products apart; machine-learned potential, ±0.02 eV)

BO.COCC(=O)O
1. COCC(=O)O[BH2-][OH2+]; activation energy 0.85 eV, ΔE -0.42 eV
2. BOC(O)(O)COC; activation energy 1.79 eV, ΔE 0.05 eV
3. CC(=O)O.COBO; activation energy 2.46 eV, ΔE -2.30 eV